Easiest reactions found, calculated (gas phase, no zero-point energy; reactants and products apart; closed-shell steps only)

{
 "reactant": "C=CC(C)[O-]",
 "reactions_kj_mol": [
  {
   "product": "[CH-]=CC(C)O",
   "barrier": 84,
   "reaction_energy": 71,
   "error": 1,
   "type": "[1,4] hydrogen shift"
  },
  {
   "product": "C=[C-]C(C)O",
   "barrier": 156,
   "reaction_energy": 82,
   "error": 1,
   "type": "[1,3] hydrogen shift"
  },
  {
   "product": "C=CC([CH2-])O",
   "barrier": 160,
   "reaction_energy": 98,
   "error": 1,
   "type": "[1,3] hydrogen shift"
  },
  {
   "product": "[CH2-]/C=C(\\C)O",
   "barrier": 209,
   "reaction_energy": 76,
   "error": 8,
   "type": "[1,2] hydrogen shift"
  }
 ]
}
{
 "reactant": "CO/C(=C/SC)C(C)N",
 "reactions_kj_mol": [
  {
   "product": "CNC(C)/C(O)=C\\SC",
   "barrier": 286,
   "reaction_energy": -32,
   "error": 3
  },
  {
   "product": "C=C/C(=C\\SC)OC.N",
   "barrier": 302,
   "reaction_energy": 78,
   "error": 3,
   "type": "loss of ammonia"
  },
  {
   "product": "CO[C@@]1(CSC)N[C@H]1C",
   "barrier": 304,
   "reaction_energy": 50,
   "error": 3
  },
  {
   "product": "CO[C@@]1(CSC)N[C@@H]1C",
   "barrier": 317,
   "reaction_energy": 51,
   "error": 3
  }
 ]
}
{
 "reactant": "CC(=C=C(F)N=O)CO",
 "reactions_kj_mol": [
  {
   "product": "CC1=C(/C(F)=N\\O)C1O",
   "barrier": 198,
   "reaction_energy": -36,
   "error": 3
  },
  {
   "product": "OCC1=C(/C(F)=N\\O)C1",
   "barrier": 205,
   "reaction_energy": -9,
   "error": 3
  },
  {
   "product": "CC#C/C(F)=N\\OCO",
   "barrier": 221,
   "reaction_energy": -70,
   "error": 3,
   "type": "[1,5] shift of a group"
  },
  {
   "product": "CO/N=C(/F)C#CCO",
   "barrier": 274,
   "reaction_energy": -14,
   "error": 3,
   "type": "[1,5] shift of a group"
  },
  {
   "product": "C=O.CC=C=C(F)N=O",
   "barrier": 382,
   "reaction_energy": 97,
   "error": 3,
   "type": "loss of formaldehyde"
  }
 ]
}
{
 "reactant": "C=C[SiH2]C(C)(N)O",
 "reactions_kj_mol": [
  {
   "product": "C=C[SiH2]C(C)=O.N",
   "barrier": 166,
   "reaction_energy": 40,
   "error": 2,
   "type": "loss of ammonia"
  },
  {
   "product": "CC(N)=O.CC=[SiH2]",
   "barrier": 211,
   "reaction_energy": 70,
   "error": 2
  },
  {
   "product": "C=C[SiH2]C(C)=N.O",
   "barrier": 230,
   "reaction_energy": 42,
   "error": 2,
   "type": "loss of water"
  },
  {
   "product": "CC(=N)O.CC=[SiH2]",
   "barrier": 231,
   "reaction_energy": 114,
   "error": 2
  },
  {
   "product": "C=C/[SiH]=C(/C)N.O",
   "barrier": 253,
   "reaction_energy": 128,
   "error": 2,
   "type": "loss of water"
  },
  {
   "product": "C.C=C[SiH2]C(=N)O",
   "barrier": 399,
   "reaction_energy": 21,
   "error": 2,
   "type": "loss of methane"
  }
 ]
}
{
 "reactant": "C=N[C@@](O)(Cl)C[C@@H](C)S",
 "reactions_kj_mol": [
  {
   "product": "C=NC(=O)CC(C)S.Cl",
   "barrier": 80,
   "reaction_energy": 14,
   "error": 3,
   "type": "loss of hydrogen chloride"
  },
  {
   "product": "C=N/C(O)=C/C(C)S.Cl",
   "barrier": 120,
   "reaction_energy": 73,
   "error": 3,
   "type": "loss of hydrogen chloride"
  },
  {
   "product": "C=N.CC(S)CC(=O)Cl",
   "barrier": 181,
   "reaction_energy": 32,
   "error": 3
  },
  {
   "product": "C/N=C(/O)Cl.C=C(C)S",
   "barrier": 219,
   "reaction_energy": 63,
   "error": 3
  },
  {
   "product": "C=CCC(O)(Cl)N=C.S",
   "barrier": 306,
   "reaction_energy": 91,
   "error": 3,
   "type": "loss of hydrogen sulfide"
  },
  {
   "product": "C=NC(O)(Cl)CCCS",
   "barrier": 389,
   "reaction_energy": 5,
   "error": 3
  }
 ]
}
{
 "reactant": "CNC(=O)S.OCC(S)CO",
 "reactions_kj_mol": [
  {
   "product": "CN[C@@](O)(S)OC[C@H](S)CO",
   "barrier": 153,
   "reaction_energy": 38,
   "error": 3,
   "type": "addition"
  }
 ]
}
{
 "reactant": "OCCOCC(F)=S",
 "reactions_kj_mol": [
  {
   "product": "C=C(F)S.O=CCO",
   "barrier": 203,
   "reaction_energy": 49,
   "error": 2
  },
  {
   "product": "OCCO/C=C(\\F)S",
   "barrier": 254,
   "reaction_energy": 29,
   "error": 2,
   "type": "[1,3] hydrogen shift"
  },
  {
   "product": "O[C@@H]1COC[C@@]1(F)S",
   "barrier": 270,
   "reaction_energy": -56,
   "error": 3
  },
  {
   "product": "F.OCCOC=C=S",
   "barrier": 296,
   "reaction_energy": 105,
   "error": 2,
   "type": "loss of hydrogen fluoride"
  },
  {
   "product": "C=COCC(F)=S.O",
   "barrier": 320,
   "reaction_energy": 41,
   "error": 2,
   "type": "loss of water"
  },
  {
   "product": "OC[C@@H]1OC[C@@]1(F)S",
   "barrier": 325,
   "reaction_energy": 22,
   "error": 2
  },
  {
   "product": "CCO.O=CC(F)=S",
   "barrier": 370,
   "reaction_energy": 33,
   "error": 2,
   "type": "loss of ethanol"
  },
  {
   "product": "O=CCOCC(F)=S.[H][H]",
   "barrier": 400,
   "reaction_energy": 124,
   "error": 2,
   "type": "loss of hydrogen"
  },
  {
   "product": "C=O.COCC(F)=S",
   "barrier": 452,
   "reaction_energy": 89,
   "error": 2,
   "type": "loss of formaldehyde"
  }
 ]
}
{
 "reactant": "CCC1(C)SC=C1C",
 "reactions_kj_mol": [
  {
   "product": "CC/C(C)=C(/C)C=S",
   "barrier": 125,
   "reaction_energy": -6,
   "error": 3,
   "type": "ring opening"
  },
  {
   "product": "CC/C(C)=C(\\C)C=S",
   "barrier": 129,
   "reaction_energy": -6,
   "error": 3,
   "type": "ring opening"
  },
  {
   "product": "C=C.CC1=C(C)SC1",
   "barrier": 259,
   "reaction_energy": 110,
   "error": 2,
   "type": "loss of ethylene"
  },
  {
   "product": "C/C=C(\\C)C(C)C=S",
   "barrier": 313,
   "reaction_energy": 18,
   "error": 2
  }
 ]
}